Calculated relative energies of isomers, eV (electronic energies, gas phase; best shapes found; ±0.02 eV)

isomer,energy
N=C1C(=O)OCCN1CO,0.00
N=C(C=O)N(CO)CC=O,1.08
O=C1OCN2CCONC12,1.87
O=C=C1NOCCN1CO,3.51

isomer,energy
C[Si]1(C)CCCC1,0.00
C/C=C/[Si](C)(C)C,0.43
C=CC[Si](C)(C)C,0.49
C[Si](C)(C)C1CC1,0.77

isomer,energy
CCC(=O)P(C)O,0.00
C/C=C(\O)P(C)O,0.37
CCC(C)(O)P=O,0.50
CCC1(O)CP1O,0.72

isomer,energy
CCC[C@@]1(NC)C=N[C@H](C)N1,0.00
C/C=N/C(C=N)(CCC)NC,0.58
C=CNC(C=N)(CCC)NC,0.78